Computed reactant, transition state and product (electronic energies, gas phase; machine-learned potential, ±0.014 eV)

CC(=O)C1CCOC1 → C=C(O)C1CCOC1 ([1,3] hydrogen shift)

Start (Å)
C 1.17 -1.67 0.49
C 0.66 -1.23 -0.86
O 0.87 -1.89 -1.86
C -0.12 0.06 -0.93
C -1.37 0.05 -0.02
C -1.22 1.32 0.81
O 0.18 1.51 0.93
C 0.69 1.25 -0.36
H 1.23 -0.85 1.20
H 2.14 -2.15 0.36
H 0.49 -2.42 0.89
H -0.38 0.23 -1.97
H -2.29 0.03 -0.60
H -1.37 -0.83 0.63
H -1.67 2.17 0.29
H -1.64 1.25 1.81
H 0.55 2.13 -1.01
H 1.76 1.05 -0.27

Saddle point (Å), 2.97 eV above the start
C 1.21 -1.67 0.64
C 0.68 -1.18 -0.58
O 1.07 -1.94 -1.54
C -0.11 0.05 -0.86
C -1.42 0.12 -0.04
C -1.26 1.40 0.79
O 0.14 1.58 0.91
C 0.66 1.29 -0.36
H 1.37 -1.01 1.49
H 1.79 -2.33 -0.56
H 0.79 -2.64 0.90
H -0.28 0.10 -1.93
H -2.30 0.14 -0.68
H -1.50 -0.75 0.62
H -1.70 2.25 0.27
H -1.68 1.33 1.79
H 0.49 2.12 -1.05
H 1.74 1.13 -0.26

Product (Å), 0.56 eV from the start
C 1.07 -1.59 0.80
C 0.68 -1.25 -0.43
O 0.91 -2.01 -1.54
C -0.05 0.02 -0.78
C -1.41 0.18 -0.04
C -1.23 1.45 0.79
O 0.17 1.61 0.94
C 0.71 1.28 -0.33
H 0.86 -0.93 1.63
H 1.39 -2.80 -1.27
H 1.61 -2.51 0.99
H -0.19 0.02 -1.86
H -2.24 0.26 -0.74
H -1.58 -0.68 0.60
H -1.64 2.32 0.26
H -1.67 1.40 1.78
H 0.52 2.10 -1.03
H 1.78 1.13 -0.22

Bond lengths, start to saddle to product (Å; atoms in order): C1-H10 1.09, 1.49, 2.42; O3-H10 2.57, 1.28, 0.96